Calculated barriers (electronic energies, gas phase; closed-shell steps only; machine-learned potential)

reaction, barrier (kcal/mol)
C=CO/C(=C\CC)C[SiH3]>>CC=O.CCC=C=C[SiH3],57.6 ± 0.6
C=CO/C(=C\CC)C[SiH3]>>C/C=C/C(=O)C[SiH3].C=C,62.6 ± 2.1